Isomers by computed energy, eV (gas phase, electronic energies; best shapes found)

| isomer | energy |
|---|---|
| C[C@@H]1CSN[C@@](C)(F)S1 | 0.00 |
| CC[C@H]1SN[C@@](C)(F)S1 | 0.05 ± 0.03 |
| C/C(F)=N/SCC(C)S | 0.33 ± 0.03 |
| C/C=C/SNC(C)(F)S | 0.78 ± 0.03 |
| C=C(F)SC(C)CSN | 0.95 ± 0.03 |
| C=C(C)SC(C)(F)NS | 0.96 ± 0.03 |

---

| isomer | energy |
|---|---|
| NNC(N)C(=O)OC(O)O | 0.00 |
| NN/C(N)=C(\O)OC(O)O | 0.96 ± 0.03 |
| N[N-]C([NH3+])C(=O)OC(O)O | 2.39 ± 0.03 |

---

| isomer | energy |
|---|---|
| CC(C)=NC(C)=C(C)C | 0.00 |
| C=CC/N=C(\C)C(C)C | 0.42 ± 0.03 |
| CC(C)=C(C)N1CC1C | 0.93 ± 0.03 |

---

| isomer | energy |
|---|---|
| NC/C=C\C=C\c1ccco1 | 0.00 |
| NCC=C=CCc1ccco1 | 0.80 ± 0.03 |
| NCC=C=C/C=C1/CC=CO1 | 1.34 ± 0.03 |
| NC[C@@H]1C2=CC[C@]23C=C[C@H]1O3 | 1.90 ± 0.03 |
| NC/C=C1/[C@H]2C[C@]23C=C[C@H]1O3 | 2.40 ± 0.03 |

---

| isomer | energy |
|---|---|
| C=C1C=CC=C1CO | 0.00 |
| OCC12C=CC=C1C2 | 1.89 ± 0.01 |
| OCC1C=CC2=C1C2 | 2.79 ± 0.01 |

---

| isomer | energy |
|---|---|
| CS(=O)CC=C=CC(N)=O | 0.00 |
| C[S+](O)/C=C\[C-]=CC(N)=O | 1.04 ± 0.03 |
| C[S+]1CC=C(/C=C(/N)[O-])O1 | 1.10 ± 0.03 |
| [CH2-][S+](O)CC=C=CC(N)=O | 1.15 ± 0.03 |